Calculated relative energies of isomers, eV (electronic energies, gas phase; best shapes found; from a machine-learned potential)

C[C@H]1/C(=C\P(C)Cl)[C@H]1S  0.00
C[C@@H]1[C@H](S)[C@@]12[C@@H](Cl)P2C  0.62 ± 0.03
C=P[C@]1(CCl)[C@H](C)[C@@H]1S  0.65 ± 0.03
C[C@@H]1C=C1[C@@H](Cl)P(C)S  0.88 ± 0.03

---

CC(=O)C[C@H](Br)[C@@H]1CO1  0.00
O=CCC[C@H](Br)[C@@H]1CO1  0.32 ± 0.03
Br[C@@H](C[C@H]1CO1)[C@@H]1CO1  1.24 ± 0.03

---

CC=C=NO[SiH2]C  0.00
C=C/C(=N\O)[SiH2]C  0.20 ± 0.02
C[SiH2]C1=NOC1C  0.59 ± 0.02
C/C=C(\N=O)[SiH2]C  0.96 ± 0.02
C/C=C(\[NH+]=O)[SiH-]C  2.11 ± 0.09

---

CNC/C=C\C(=O)C(C)F  0.00
C/N=C\C=C/[C@@H](O)[C@@H](C)F  0.22 ± 0.03
C=NC/C=C\[C@@H](O)[C@@H](C)F  0.32 ± 0.03
C[C@@H](F)[C@H]1C=CCN(C)O1  1.20 ± 0.03

---

O=C1C=CCC(=O)O1  0.00
O=C1C[C@@H]2C(=O)[C@@H]2O1  1.93 ± 0.01
O=C1CC=C2OC2O1  3.96 ± 0.01

---

C/N=C(\Br)C(C)O  0.00
C=CC(O)(Br)NC  0.27 ± 0.02
CN[C@@]1(Br)O[C@@H]1C  0.83 ± 0.02